Lowest calculated barriers found (electronic energies, gas phase; products apart; machine-learned potential)

Start: COC/N=C1/CN1
  C=N.[C-]#[N+]COC   reaction energy 4.7 ± 0.5 kcal/mol; barrier 32.4 ± 0.5 kcal/mol
  C=NC1=NC1.CO   reaction energy 17.7 ± 0.5 kcal/mol; barrier 35.2 ± 0.5 kcal/mol
  C=NC1CN1.C=O   reaction energy 5.0 ± 0.5 kcal/mol; barrier 47.9 ± 0.5 kcal/mol
  C=C(N)/N=C/OC   reaction energy -38.7 ± 0.5 kcal/mol; barrier 48.1 ± 2.1 kcal/mol
  C=C(N)/N=C\OC   reaction energy -31.9 ± 0.5 kcal/mol; barrier 54.0 ± 2.1 kcal/mol

* * *

Start: CC#CC(=O)/C=C\C
  C=C/C=C(\O)C#CC   reaction energy 4.9 ± 0.3 kcal/mol; barrier 31.7 ± 0.3 kcal/mol
  C=C=C=C(O)/C=C\C   reaction energy 17.0 ± 0.3 kcal/mol; barrier 60.3 ± 0.3 kcal/mol
  CC#CC1=CCCO1   reaction energy 1.4 ± 0.3 kcal/mol; barrier 69.6 ± 0.3 kcal/mol
  C#CC.CC=C=C=O   reaction energy 41.8 ± 0.3 kcal/mol; barrier 90.8 ± 0.3 kcal/mol

* * *

Start: C[C@]12SC[C@H]1[C@H]2N
  C=CC(N)C(C)=S   reaction energy -9.4 ± 0.5 kcal/mol; barrier 35.6 ± 2.1 kcal/mol
  C/C(=C\N)C1CS1   reaction energy -14.2 ± 0.5 kcal/mol; barrier 53.3 ± 0.5 kcal/mol
  C[C@@H]1SC[C@H]1[C]N   reaction energy 21.0 ± 0.5 kcal/mol; barrier 54.1 ± 0.5 kcal/mol
  CC1(C=N)CCS1   reaction energy -15.1 ± 0.5 kcal/mol; barrier 86.9 ± 0.5 kcal/mol

* * *

Start: CNC(C)/C(=C\N)OC(C)C
  C=CC.CNC(C)C(=O)CN   reaction energy 9.5 ± 0.8 kcal/mol; barrier 50.1 ± 0.8 kcal/mol